Easiest reactions found, calculated (gas phase, electronic energies; reactants and products apart; closed-shell steps only)

# BC1=C(C(C)C)OCC1N
→ B/C(C(=O)C(C)C)=C(/C)N: Ea = 57.2 ± 0.7 kcal/mol; ΔE -9.7 ± 0.7 kcal/mol
→ [BH2-]=C1C(=C(C)C)OCC1[NH3+]: Ea = 60.0 ± 0.7 kcal/mol; ΔE +38.2 ± 0.7 kcal/mol  ([1,5] hydrogen shift)
→ BC(C(=C)N)C(=O)C(C)C: Ea = 62.0 ± 0.7 kcal/mol; ΔE +5.8 ± 0.7 kcal/mol
→ Bc1ccoc1C(C)C.N: Ea = 62.0 ± 0.7 kcal/mol; ΔE +1.4 ± 0.7 kcal/mol  (loss of ammonia)
→ B[C@H]1[C@H]2CO[C@]1(C(C)C)N2: Ea = 79.4 ± 0.7 kcal/mol; ΔE +30.8 ± 0.7 kcal/mol
→ B/C(C=N)=C(/OC)C(C)C: Ea = 101.8 ± 0.7 kcal/mol; ΔE +22.2 ± 0.7 kcal/mol

# CC[C@@](C)(Cl)[C@@](O)(F)CC
→ CCC(=O)C(C)(Cl)CC.F: Ea = 43.5 ± 0.7 kcal/mol; ΔE +9.5 ± 0.7 kcal/mol  (loss of hydrogen fluoride)
→ C/C=C(\C)C(O)(F)CC.Cl: Ea = 51.5 ± 0.7 kcal/mol; ΔE +19.2 ± 0.7 kcal/mol  (loss of hydrogen chloride)
→ CCC(O)(F)C(C)(C)CCl: Ea = 63.5 ± 0.7 kcal/mol; ΔE +3.2 ± 0.7 kcal/mol
→ CCC(=O)F.CCC(C)Cl: Ea = 88.0 ± 0.7 kcal/mol; ΔE +5.1 ± 0.7 kcal/mol
→ CC.CCC(C)(Cl)C(=O)F: Ea = 91.7 ± 0.7 kcal/mol; ΔE +10.0 ± 0.7 kcal/mol  (loss of ethane)

# CC1=CCC(C)(C)S1
→ C=C(C)C/C=C(/C)S: Ea = 60.6 ± 0.6 kcal/mol; ΔE +20.7 ± 0.6 kcal/mol
→ CC(=S)C1CC1(C)C: Ea = 62.9 ± 2.1 kcal/mol; ΔE +21.9 ± 0.6 kcal/mol  ([1,3] shift of a group)
→ C=C(C)CCC(C)=S: Ea = 67.8 ± 0.6 kcal/mol; ΔE +19.2 ± 0.6 kcal/mol
→ CC(=S)/C=C\C(C)C: Ea = 71.1 ± 0.7 kcal/mol; ΔE +19.6 ± 0.6 kcal/mol
→ CC(=S)CC=C(C)C: Ea = 78.0 ± 0.6 kcal/mol; ΔE +17.9 ± 0.6 kcal/mol
→ CC1=CCC(C)CS1: Ea = 82.5 ± 0.6 kcal/mol; ΔE +0.8 ± 0.6 kcal/mol

# CO/C(C)=C(/N)CN1CC1=N
→ CO/C(C)=C(N)\C=N\C(C)=N: Ea = 46.9 ± 2.1 kcal/mol; ΔE -36.1 ± 0.8 kcal/mol
→ CO/C(C)=C1\CNCN1.[C-]#[NH+]: Ea = 84.9 ± 0.8 kcal/mol; ΔE +0.1 ± 0.8 kcal/mol

# CBN1OC1C#CCl
→ CB=N.O=CC#CCl: Ea = 30.7 ± 0.6 kcal/mol; ΔE -44.5 ± 0.6 kcal/mol
→ CBNC(=O)C#CCl: Ea = 35.9 ± 2.1 kcal/mol; ΔE -77.2 ± 0.6 kcal/mol
→ CBN1C=C=C(Cl)O1: Ea = 57.1 ± 0.6 kcal/mol; ΔE -20.0 ± 0.6 kcal/mol  ([1,3] shift of a group)

# C=C(/C=C/C)C(C)(C)N
→ C=C=CCC.CC(C)=N: Ea = 63.9 ± 0.7 kcal/mol; ΔE +29.2 ± 0.6 kcal/mol
→ C/C=C/C1(C)NC1(C)C: Ea = 71.3 ± 0.6 kcal/mol; ΔE +8.2 ± 0.6 kcal/mol
→ C=C(C)C(=C)/C=C/C.N: Ea = 71.8 ± 0.6 kcal/mol; ΔE +13.5 ± 0.6 kcal/mol  (loss of ammonia)
→ C=C/C=C(\C)C(C)(C)N: Ea = 71.8 ± 0.6 kcal/mol; ΔE -1.2 ± 0.6 kcal/mol  ([1,5] hydrogen shift)
→ C.C=C(/C=C/C)C(C)=N: Ea = 83.8 ± 2.1 kcal/mol; ΔE +12.0 ± 0.6 kcal/mol  (loss of methane)
→ C=C/C=C/C.CC(C)=N: Ea = 97.8 ± 0.6 kcal/mol; ΔE +14.0 ± 0.6 kcal/mol

# C=CN(CC)SCNN
→ C/C=N/CC.NNC=S: Ea = 40.6 ± 0.6 kcal/mol; ΔE -9.9 ± 0.6 kcal/mol
→ C/C=[N+](/[S-])CC.C=NN: Ea = 45.2 ± 0.7 kcal/mol; ΔE +14.8 ± 0.6 kcal/mol
→ C/C=N/SCNN.C=C: Ea = 57.8 ± 0.6 kcal/mol; ΔE +17.5 ± 0.6 kcal/mol  (loss of ethylene)
→ C=CNCC.NNC=S: Ea = 59.1 ± 0.6 kcal/mol; ΔE -5.4 ± 0.6 kcal/mol

# C1CC2=C(O1)P2.CC(=O)C1CP1
→ CC(=O)[C@H]1CP1[C@]12OCC[C@H]1P2: Ea = 19.4 ± 0.8 kcal/mol; ΔE -64.9 ± 0.8 kcal/mol  (addition)
→ C=C(O[C@]12CCO[C@H]1P2)[C@H]1CP1: Ea = 26.3 ± 0.8 kcal/mol; ΔE -36.0 ± 0.8 kcal/mol  (addition)
→ C[C@](O)([C@H]1CP1)[C@@]12OCC=C1P2: Ea = 45.6 ± 0.9 kcal/mol; ΔE -16.3 ± 0.8 kcal/mol  (addition)

# CCON(C)C(C)O
→ CC=O.CCONC: Ea = 45.6 ± 0.6 kcal/mol; ΔE +18.0 ± 0.6 kcal/mol  (loss of acetaldehyde)
→ CC=O.CNC(C)O: Ea = 57.5 ± 2.1 kcal/mol; ΔE -22.1 ± 0.6 kcal/mol  (loss of acetaldehyde)
→ C=NC(C)O.CCO: Ea = 57.7 ± 0.6 kcal/mol; ΔE -13.6 ± 0.6 kcal/mol  (loss of ethanol)
→ C=CN(C)OCC.O: Ea = 61.5 ± 0.6 kcal/mol; ΔE +18.5 ± 0.6 kcal/mol  (loss of water)
→ C/N=C(/C)O.CCO: Ea = 62.4 ± 0.6 kcal/mol; ΔE -25.2 ± 0.6 kcal/mol  (loss of ethanol)
→ C=C.CC(O)N(C)O: Ea = 67.6 ± 0.6 kcal/mol; ΔE +19.8 ± 0.6 kcal/mol  (loss of ethylene)

# NOC(N)N1[SiH2]CC[SiH2]1
→ N/C=N\[SiH2]CC[SiH2]ON: Ea = 23.4 ± 0.6 kcal/mol; ΔE +1.1 ± 0.6 kcal/mol
→ N=CN1[SiH2]CC[SiH2]1.NO: Ea = 47.4 ± 0.7 kcal/mol; ΔE +11.7 ± 0.7 kcal/mol
→ C1C[SiH2]N[SiH2]1.N=CON: Ea = 56.9 ± 0.6 kcal/mol; ΔE +12.8 ± 0.6 kcal/mol

# C/N=C/OC#CCOC
→ C=C=CO/C=N/C.C=O: Ea = 44.2 ± 0.6 kcal/mol; ΔE -0.7 ± 0.7 kcal/mol  (loss of formaldehyde)

# CO/C(=C(/N)O)C(C)C
→ CO/C(=C(/[NH3+])[O-])C(C)C: Ea = 40.9 ± 0.6 kcal/mol; ΔE +26.7 ± 0.6 kcal/mol  ([1,3] hydrogen shift)
→ COC(C(=N)O)=C(C)C.[H][H]: Ea = 65.5 ± 0.6 kcal/mol; ΔE +19.9 ± 0.6 kcal/mol  (loss of hydrogen)
→ C.C/C=C(\OC)C(=N)O: Ea = 76.0 ± 0.6 kcal/mol; ΔE +3.6 ± 0.6 kcal/mol  (loss of methane)
→ C.C/C=C(\OC)C(N)=O: Ea = 82.8 ± 0.6 kcal/mol; ΔE -8.0 ± 0.6 kcal/mol  (loss of methane)
→ COC(C)(C)/C=C(/N)O: Ea = 120.4 ± 0.7 kcal/mol; ΔE -1.6 ± 0.6 kcal/mol